Computed activation energies (electronic energies, gas phase; relative to separate molecules; machine-learned potential)

{"reactant": "C=CC1CCC1.CC(=O)O", "reactions_kcal_mol": [{"product": "CC(=O)OC(C)C1CCC1", "barrier": 31.8, "error": 0.4, "type": "addition"}, {"product": "CC(=O)OCCC1CCC1", "barrier": 38.2, "error": 0.4, "type": "addition"}, {"product": "CC(O)(O)CC=C1CCC1", "barrier": 44.5, "error": 0.4, "type": "addition"}, {"product": "C=C(O)OC(C)C1CCC1", "barrier": 47.9, "error": 0.4, "type": "addition"}, {"product": "C=C(O)OCCC1CCC1", "barrier": 51.5, "error": 0.4, "type": "addition"}, {"product": "CC(O)OCC=C1CCC1", "barrier": 57.4, "error": 0.4, "type": "addition"}, {"product": "CC1(O)CCC/C=C/CO1", "barrier": 76.5, "error": 0.4}, {"product": "C=C(C1CCC1)C(C)(O)O", "barrier": 83.7, "error": 0.4, "type": "addition"}]}
{"reactant": "C=C.CC(=O)O", "reactions_kcal_mol": [{"product": "CCOC(C)=O", "barrier": 35.5, "error": 0.2, "type": "addition"}, {"product": "C=C(O)OCC", "barrier": 48.5, "error": 0.2, "type": "addition"}, {"product": "CC(=O)CCO", "barrier": 60.2, "error": 0.3}, {"product": "CC1(O)CCO1", "barrier": 62.1, "error": 0.2, "type": "[2+2] cycloaddition"}]}
{"reactant": "C=CB(O)O.CC(=O)O", "reactions_kcal_mol": [{"product": "CC(=O)OC(C)B(O)O", "barrier": 31.4, "error": 0.7, "type": "addition"}, {"product": "CC(=O)OCCB(O)O", "barrier": 33.0, "error": 0.6, "type": "addition"}, {"product": "CC(=O)/C=C/B(O)O.O", "barrier": 76.6, "error": 0.7}]}
{"reactant": "C=Cc1ccccc1.CC(=O)O", "reactions_kcal_mol": [{"product": "CC(=O)OC(C)c1ccccc1", "barrier": 33.8, "error": 0.5, "type": "addition"}, {"product": "C=CC1(OC(C)=O)C=CC=CC1", "barrier": 64.7, "error": 0.5, "type": "addition"}, {"product": "C=CC1=CC(CC(=O)O)C=CC1", "barrier": 72.8, "error": 0.5, "type": "addition"}]}
{"reactant": "C=CSC.CC(=O)O", "reactions_kcal_mol": [{"product": "CSC(C)OC(C)=O", "barrier": 30.0, "error": 0.6, "type": "addition"}, {"product": "CSCCOC(C)=O", "barrier": 38.5, "error": 0.6, "type": "addition"}, {"product": "CSCCCC(=O)O", "barrier": 84.0, "error": 0.6, "type": "addition"}]}
{"reactant": "C=CCF.CC(=O)O", "reactions_kcal_mol": [{"product": "CC(=O)OC(C)CF", "barrier": 34.0, "error": 0.6, "type": "addition"}, {"product": "CC(=O)OCCCF", "barrier": 35.7, "error": 0.6, "type": "addition"}, {"product": "CC(O)(O)C/C=C/F", "barrier": 45.1, "error": 0.6, "type": "addition"}, {"product": "CC(O)(O)C/C=C\\F", "barrier": 46.6, "error": 0.6, "type": "addition"}, {"product": "C=C(O)OC(C)CF", "barrier": 46.8, "error": 0.6, "type": "addition"}, {"product": "C=C(O)OCCCF", "barrier": 49.5, "error": 0.6, "type": "addition"}]}
{"reactant": "C=CC(N)=O.CC(=O)O", "reactions_kcal_mol": [{"product": "C=CC(=N)OC(C)(O)O", "barrier": 22.6, "error": 0.6, "type": "addition"}, {"product": "CC(=O)OCCC(N)=O", "barrier": 30.3, "error": 0.7, "type": "addition"}]}
{"reactant": "C=Cc1ccc(Cl)cc1.N", "reactions_kcal_mol": [{"product": "NCCc1ccc(Cl)cc1", "barrier": 51.6, "error": 0.7, "type": "addition"}, {"product": "CC(N)c1ccc(Cl)cc1", "barrier": 59.5, "error": 0.7, "type": "addition"}, {"product": "C=CC1=CC=C(Cl)C(N)C1", "barrier": 68.3, "error": 0.7, "type": "addition"}, {"product": "C=C[C@H]1C=CC(Cl)=C[C@@H]1N", "barrier": 69.9, "error": 0.7, "type": "addition"}, {"product": "C=CC1=C[C@H](N)[C@@H](Cl)C=C1", "barrier": 70.2, "error": 0.7, "type": "addition"}, {"product": "NC/C=C1\\C=CC(Cl)=CC1", "barrier": 76.2, "error": 0.7, "type": "addition"}, {"product": "C/C=C1\\C=CC(Cl)=CC1N", "barrier": 81.2, "error": 0.8, "type": "addition"}]}